Calculated reaction energies (gas phase, electronic energies; relative to separate molecules; products apart, ions in contact; closed-shell steps only)

C=CC(C)(F)C(=C)N

| product | reaction energy (kcal/mol) | kind |
|---|---|---|
| C=CC(=C)C(=C)N.F | +12 ± 1 | loss of hydrogen fluoride |
| C=CC(C)(F)C(C)=N | -4 ± 1 | [1,3] hydrogen shift |
| CC1(F)CCCC1=N | -20 ± 1 |  |
| C#C.C/C(N)=C(\C)F | +39 ± 1 | loss of acetylene |
| C=C1NCCC1(C)F | -13 ± 1 |  |


COC(S)C1(OC)NN1

| product | reaction energy (kcal/mol) | kind |
|---|---|---|
| CO.COC1(C=S)NN1 | +18 ± 1 | loss of methanol |


C/N=C1N=CC\1=N/F.C=C(CS)NO

| product | reaction energy (kcal/mol) | kind |
|---|---|---|
| C/N=C1\NC(C/C(CS)=N/O)\C1=N/F | -45 ± 1 | addition |
| CNC1(C/C(CS)=N/O)N=C/C1=N\F | -34 ± 1 | addition |
| C=N[C@]1(C[C@@H](CS)NO)N=C/C1=N\F | -20 ± 1 | addition |


CCn1c(Cl)c[nH]c1=S

| product | reaction energy (kcal/mol) | kind |
|---|---|---|
| CCn1c(Cl)cnc1S | +8 ± 1 | [1,3] hydrogen shift |
| CC[N+]1=C(Cl)CN=C1[S-] | +30 ± 1 | [1,2] hydrogen shift |
| CC[N+]1=C(Cl)C=NC1[S-] | +47 ± 1 | [1,2] hydrogen shift |
| C=C.S=C1N=C(Cl)CN1 | +37 ± 1 | loss of ethylene |
| C=C.S=c1[nH]cc(Cl)[nH]1 | +27 ± 1 | loss of ethylene |


C/C=N/C(O)Cl.C=C(F)C1=NN1

| product | reaction energy (kcal/mol) | kind |
|---|---|---|
| C=C(F)C1=NN1[C@H](C)N[C@H](O)Cl | -18 ± 1 | addition |
| C=C(F)C1(OC(Cl)/N=C/C)NN1 | -24 ± 1 | addition |
| C/C=N/[C@H](Cl)O[C@@](C)(F)C1=NN1 | -21 ± 1 | addition |


CNCPNC.C[C@H]1[C@@H]2CN1O2

| product | reaction energy (kcal/mol) | kind |
|---|---|---|
| CNC/P=[NH+]\C.C[C@@H]1NC[C@@H]1[O-] | -18 ± 2 |  |


NC1=CCC(N)=C1

| product | reaction energy (kcal/mol) | kind |
|---|---|---|
| NC1=CC(N)C=C1 | +7 ± 1 | [1,5] hydrogen shift |
| N=C1CC=C(N)C1 | -1 ± 1 | [1,3] hydrogen shift |
| N=C1C=C(N)CC1 | -8 ± 1 | [1,5] hydrogen shift |
| N=C1C[C@]2(N)C[C@H]12 | +32 ± 1 |  |


CNC(CF)/C(N)=C(\C)Br

| product | reaction energy (kcal/mol) | kind |
|---|---|---|
| C/N=C/C/C(N)=C(\C)Br.F | +6 ± 1 | loss of hydrogen fluoride |
| C=C(NC)/C(N)=C(\C)Br.F | +7 ± 1 | loss of hydrogen fluoride |
| CN/C(CF)=C(/[NH3+])[C-](C)Br | +64 ± 1 | [1,3] hydrogen shift |
| C=C(Br)/C(N)=C\NC.CF | +32 ± 1 | loss of fluoromethane |